[4+2] cycloaddition, calculated (gas phase, electronic energies; relative to separate molecules)

(reaction energy; kcal/mol)
C=NSCN=S.Fc1nccn1Br → C=NSCN1S[C@@]2(F)N=C[C@@H]1N2Br: -18 ± 2
C=NC(C)=S.CNN1C=CC1 → CNN1C[C@@H]2CN=C(C)S[C@@H]21: -50 ± 1
Brc1ccco1.C=C1C2=NC12Br → Br[C@@]12C=C[C@@H](C[C@@]13C1=N[C@]13Br)O2: -24 ± 1
C=C(C)/C=C/N.C=C1CC1(O)F → CC1=C[C@@H](N)[C@@]2(CC1)C[C@@]2(O)F: -55 ± 1
CC1=C(Cl)SC1.S=C1C=CCO1 → C[C@@]12CS[C@]1(Cl)[C@H]1C=C(OC1)S2: 12 ± 1
C=C1CCC1P.Cc1nsc(F)c1C → CC1=C(C)[C@@]2(F)SN1C[C@]21CC[C@@H]1P: 4 ± 1